Computed activation energies (gas phase, electronic energies; ±3 kJ/mol)

C=C(C)[C@](N)(O)[C@]1(N)CO1

| product | barrier (kJ/mol) | kind |
|---|---|---|
| C=C(C)C(N)(O)C(=N)CO | 121 |  |
| C=C(C)C(=N)C1(N)CO1.O | 211 | loss of water |
| C=C(C)[C@](N)(O)[C@]1([NH3+])[CH-]O1 | 295 | [1,3] hydrogen shift |